Ring closure (ring of 4), calculated barrier and reaction energy (gas phase, electronic energies; closed-shell steps only; machine-learned potential, ±0.7 kcal/mol)

barrier, reaction energy in kcal/mol
C=C(N)C(N=O)C(=C)Cl | C=C(Cl)C1C(=[NH2+])CN1[O-] | 28.7 | +27.8
C/C=N\C(O)=C(\C)SCCl | C[C@H]1N=C(O)[C@]1(C)SCCl | 37.1 | -3.4
C=C(C)/C(C)=C(\C)CS | CC1=C(C)C(C)(CS)C1 | 45.2 | +1.7
C=CC(=C)C(C)COC | COCC(C)C1=CCC1 | 45.7 | +8.9
C=C/C(Cl)=C(\C)CC(C)Cl | C[C@H](Cl)C[C@]1(C)CC=C1Cl | 46.3 | +7.8
C#C/C(CN)=C(\C)CC | C#C[C-]1C[NH2+]C1(C)CC | 65.8 | +62.8